Calculated reactions, lowest barriers found (gas phase, electronic energies; relative to separate molecules; products apart, ions in contact; closed-shell steps only)

{"reactant": "C[C@@H]1C=C(N)[C@@](N)(Cl)C1", "reactions_ev": [{"product": "CC1C=C(N)C(=[NH2+])C1.[Cl-]", "barrier": 0.49, "reaction_energy": -0.05, "error": 0.03, "type": "dissociation"}, {"product": "CC(C)/C=C(/N)C(=N)Cl", "barrier": 4.64, "reaction_energy": 0.72, "error": 0.03}]}

{"reactant": "CC(=S)CCOCO", "reactions_ev": [{"product": "C=O.CC(=S)CCO", "barrier": 2.13, "reaction_energy": 0.65, "error": 0.02, "type": "loss of formaldehyde"}, {"product": "C/C(S)=C/COCO", "barrier": 2.45, "reaction_energy": 0.13, "error": 0.02, "type": "[1,3] hydrogen shift"}, {"product": "C=C(S)CCOCO", "barrier": 2.61, "reaction_energy": 0.18, "error": 0.03, "type": "[1,3] hydrogen shift"}, {"product": "CC1CCOCOS1", "barrier": 2.78, "reaction_energy": 0.09, "error": 0.03}, {"product": "C=CC(C)=S.OCO", "barrier": 2.79, "reaction_energy": 0.51, "error": 0.02}, {"product": "CCOCOC(C)=S", "barrier": 3.94, "reaction_energy": -0.11, "error": 0.02}, {"product": "CCC(C)=S.O=CO", "barrier": 4.17, "reaction_energy": -0.54, "error": 0.09, "type": "loss of formic acid"}]}

{"reactant": "CC(C)(F)C#N", "reactions_ev": [{"product": "C=C(C)C#N.F", "barrier": 2.75, "reaction_energy": 0.51, "error": 0.02, "type": "loss of hydrogen fluoride"}, {"product": "CC1(C)N=C1F", "barrier": 3.34, "reaction_energy": 1.73, "error": 0.02}, {"product": "CC(C)=C=NF", "barrier": 4.08, "reaction_energy": 3.01, "error": 0.09, "type": "[1,3] shift of a group"}, {"product": "CC(C#N)CF", "barrier": 4.14, "reaction_energy": 0.08, "error": 0.02}, {"product": "CC1(F)CC1=N", "barrier": 4.97, "reaction_energy": 1.79, "error": 0.02}]}

{"reactant": "NC1(N=S)NCC(O[SiH3])=C1Br", "reactions_ev": [{"product": "N[C@@]12NC=C(O[SiH3])[C@]1(Br)N2S", "barrier": 1.06, "reaction_energy": 0.0, "error": 0.09}, {"product": "N=S.NC1=NCC(O[SiH3])=C1Br", "barrier": 1.48, "reaction_energy": 0.21, "error": 0.1}]}

{"reactant": "C/C=C(CC=N)\\N=C\\CCl", "reactions_ev": [{"product": "C=C/C(CC=N)=N\\CCCl", "barrier": 1.61, "reaction_energy": 0.12, "error": 0.03, "type": "[1,5] hydrogen shift"}, {"product": "C[C@@H]1C(CC=N)=N[C@@H]1CCl", "barrier": 1.76, "reaction_energy": 0.05, "error": 0.03, "type": "ring closure (ring of 4)"}, {"product": "C/C=C(/CC=N)N/C=C/Cl", "barrier": 2.83, "reaction_energy": 0.19, "error": 0.03, "type": "[1,3] hydrogen shift"}, {"product": "C=C=N.CC=C=NCCCl", "barrier": 3.05, "reaction_energy": 1.64, "error": 0.03}]}

{"reactant": "C=C(O)C(=C=O)CC", "reactions_ev": [{"product": "CCC1=C(O)CC1=O", "barrier": 0.99, "reaction_energy": -0.16, "error": 0.01, "type": "ring closure (ring of 4)"}, {"product": "C=C=O.CCC=C=O", "barrier": 2.49, "reaction_energy": 0.87, "error": 0.01, "type": "loss of ketene"}, {"product": "C=C.C=C(O)C#CO", "barrier": 3.27, "reaction_energy": 2.61, "error": 0.01, "type": "loss of ethylene"}]}

{"reactant": "O=C=C=NO.Oc1n[nH]s[nH]o1", "reactions_ev": [{"product": "[O-]C(=C=[NH+]O)Oc1n[nH]s[nH]o1", "barrier": 0.78, "reaction_energy": -0.45, "error": 0.04, "type": "addition"}, {"product": "ON=C=C(O)n1nc(O)o[nH]s1", "barrier": 1.24, "reaction_energy": -0.64, "error": 0.04, "type": "addition"}]}

{"reactant": "CC1(C)SCCOC1CBr", "reactions_ev": [{"product": "Br.C=C1OCCSC1(C)C", "barrier": 2.71, "reaction_energy": 0.83, "error": 0.03, "type": "loss of hydrogen bromide"}, {"product": "CC(C)(/C=C/Br)SCCO", "barrier": 3.25, "reaction_energy": 0.63, "error": 0.03}, {"product": "C=CSC(C)(C)C(O)CBr", "barrier": 3.8, "reaction_energy": 0.55, "error": 0.03}, {"product": "Br.C[C@@]12CC[C@H]1OCCS2", "barrier": 3.99, "reaction_energy": 1.41, "error": 0.03, "type": "loss of hydrogen bromide"}, {"product": "C[C@@H]1CSCCO[C@@H]1CBr", "barrier": 4.12, "reaction_energy": 0.15, "error": 0.03}]}

{"reactant": "CN1CC1P.OC/C=C(/O)F", "reactions_ev": [{"product": "C=C(O)F.C=O.CN1CC1P", "barrier": 2.44, "reaction_energy": 0.8, "error": 0.03, "type": "loss of formaldehyde"}]}

{"reactant": "C=C(NC)NC.NC1=CCP1N", "reactions_ev": [{"product": "CNC(C)(NC)C1CP(N)C1=N", "barrier": 1.11, "reaction_energy": -0.75, "error": 0.04, "type": "addition"}]}

{"reactant": "OC1C=NC2=C(CS2)S1", "reactions_ev": [{"product": "O/C=C/N=C1/SCC1=S", "barrier": 0.91, "reaction_energy": 0.2, "error": 0.03, "type": "ring opening"}, {"product": "O/C=C\\N=C1\\SCC1=S", "barrier": 1.0, "reaction_energy": 0.01, "error": 0.03, "type": "ring opening"}, {"product": "C=C1SC(O)C=NC1=S", "barrier": 1.06, "reaction_energy": -0.1, "error": 0.03, "type": "ring opening"}, {"product": "O=C/C=N\\C1SCC1=S", "barrier": 1.84, "reaction_energy": 0.58, "error": 0.03}, {"product": "OC1=CN=C2SCC2S1", "barrier": 1.9, "reaction_energy": -0.36, "error": 0.03, "type": "[1,5] hydrogen shift"}, {"product": "C1SC2=N[C@@H]3O[C@@H]3S[C@@H]12", "barrier": 2.11, "reaction_energy": 0.21, "error": 0.03}, {"product": "O[S+]1C=C[N-]C2=C1CS2", "barrier": 2.15, "reaction_energy": 0.69, "error": 0.03, "type": "[1,2] shift of a group"}]}

{"reactant": "C[C@@H](ON)[C@](C)(Cl)COCS", "reactions_ev": [{"product": "C=S.C[C@@H](ON)[C@](C)(Cl)CO", "barrier": 1.89, "reaction_energy": 0.81, "error": 0.03}]}